Isomers by computed energy, kcal/mol (gas phase, electronic energies; best shapes found; from a machine-learned potential)

C=C=C1CCN=C1SOC  0.0
C=C/N=C(/C#CC)SOC  18.4 ± 0.7
C=C=C/C(=N/C=C)SOC  19.0 ± 0.7
C=C=C1C[CH-][NH+]=C1SOC  27.0 ± 0.7
C=C=C=C(NC=C)SOC  28.6 ± 0.7
C=[C-]/[NH+]=C(\C#CC)SOC  60.9 ± 0.7

C=C(CC[O-])c1ccc(N)cc1  0.0
[CH-]=C(CCO)c1ccc(N)cc1  13.9 ± 0.8
C=C(C[CH-]O)c1ccc(N)cc1  34.0 ± 0.8

C=C1C[C@@H](C=O)O[C@@H]1C[O-]  0.0
C=C(C[C@H]([O-])C=O)[C@@H]1CO1  10.1 ± 0.4
C=C([CH-][C@H](O)C=O)[C@@H]1CO1  20.1 ± 0.4
C=C(C[C@H](O)[C-]=O)[C@@H]1CO1  29.6 ± 0.4
O=C[C@@H]1C[C-]([C@@H]2CO2)CO1  31.1 ± 0.5
C=C(C[C@H](O)C=O)[C@@H]1[CH-]O1  39.5 ± 0.4

CCC(Cl)NC(C)=O  0.0
C[C@]1(O)CC[C@H](Cl)N1  8.6 ± 0.6
CCC(Cl)OC(C)=N  15.8 ± 0.6
C=C(O)NC(Cl)CC  22.7 ± 0.6

CC1C[SiH2]SCC1=O  0.0
C[C@H]1C[SiH2]S[C@@H]1C=O  3.6 ± 0.6
CC1C[SiH2]OCC1=S  5.1 ± 0.6
CC1=C(CO)S[SiH2]C1  12.0 ± 0.6
C[C@H]1C[SiH2]S[C@@]12CO2  23.9 ± 0.6
C/C(C[SiH2]S)=C1/CO1  48.0 ± 0.6

CC1(Br)CCN1O  0.0
C=C(Br)CCNO  2.2 ± 0.5
C=C(Br)CC[NH2+][O-]  21.8 ± 0.5